[3,3] sigmatropic shift, calculated (gas phase, electronic energies; closed-shell steps only)

(barrier, reaction energy; kcal/mol)
C=CC(SC)SC#N → CS/C=C/CN=C=S: 20.3 ± 0.6, -6.8 ± 0.6
C=CC(SC#N)c1ccc(OC)cc1 → COc1ccc(/C=C/CN=C=S)cc1: 20.5 ± 1.0, -5.8 ± 1.0
C=CC(SC#N)c1ccccc1 → S=C=NC/C=C/c1ccccc1: 21.1 ± 0.9, -5.9 ± 0.8
C=CC(SC#N)C(=C)C → C=C(C)/C=C/CN=C=S: 21.6 ± 0.6, -8.2 ± 0.6
C/C=C(\P)N1CC(Cl)C=CO1 → C[C@H]1C(P)=NC[C@@H](Cl)[C@H]1C=O: 21.9 ± 0.8, -50.1 ± 0.8
C=CC([SiH3])SC#N → [SiH3]/C=C\CN=C=S: 23.9 ± 0.5, -2.7 ± 0.5
C=CC/C=C/C(O)CC#N → C=C=NC(/C=C/O)CC=C: 51.4 ± 0.7, 28.9 ± 0.7
CC(=O)NC(O)/C=C\C=O → CC(=N)OC(C=O)/C=C/O: 52.1 ± 0.7, 20.1 ± 0.7
CC1=CCNC(=C=CF)C1 → C=CC1(C)CC(=N)/C1=C/F: 54.6 ± 0.7, 1.0 ± 0.7
C=CC(SC#N)c1ccc(Cl)cc1 → N#CS/C=C/CC1C=C=CC=C1Cl: 102.7 ± 0.9, 77.1 ± 0.9